Calculated reactions (electronic energies, gas phase; relative to separate molecules)

C=CN(C)C.N#CCCF

| product | barrier (kcal/mol) | kind |
|---|---|---|
| CC(N=C=CCF)N(C)C | 30.4 ± 0.7 | addition |
| C[C@@H]([C@@H](C#N)CF)N(C)C | 31.2 ± 0.7 | addition |
| CN(C)C1CC(CCF)=N1 | 47.5 ± 0.7 | [2+2] cycloaddition |
| CN(C)CCN=C=CCF | 53.7 ± 0.8 | addition |
| C[NH+](C)[CH-]CC(F)CC#N | 68.6 ± 0.7 | addition |
| CN(C)C1CN=C1CCF | 79.1 ± 2.1 | [2+2] cycloaddition |
| C/N=C/C/C(CCF)=N\C | 80.4 ± 0.7 |  |
| C/N=C\C/C(CCF)=N\C | 81.6 ± 2.1 |  |